Calculated reactions, lowest barriers found (gas phase, electronic energies; reactants and products apart; from a machine-learned potential)

O=C(O)CC1CN1.O=CO

| product | barrier (eV) | reaction energy (eV) |
|---|---|---|
| O=COC(O)(O)CC1CN1 | 0.67 ± 0.03 | 0.11 ± 0.03 |
| O=C(CC1CN1)OC(O)O | 1.87 ± 0.03 | -0.01 ± 0.03 |
| O.O=COC(=O)CC1CN1 | 1.96 ± 0.03 | 0.54 ± 0.03 |
| O=CNC(CO)CC(=O)O | 2.96 ± 0.03 | -1.34 ± 0.03 |
| O=C(O)C[C@@H]1N[C@@H]1C(O)O | 3.45 ± 0.03 | -0.10 ± 0.03 |

---

C=C/C(=C/O)C(CO)OC

| product | barrier (eV) | reaction energy (eV) |
|---|---|---|
| C=C/C(C=O)=C/CO.CO | 1.41 ± 0.02 | 0.68 ± 0.02 |
| CO[C@@H](CO)C1=CC[C@H]1O | 1.82 ± 0.02 | 0.61 ± 0.02 |
| C=C/C(=C\OC)CO.C=O | 2.40 ± 0.02 | 1.14 ± 0.02 |
| C=C/C(C=O)=C/OC.CO | 3.11 ± 0.02 | 0.86 ± 0.02 |
| C=C[C@@H]1[C@@H](OC)CO[C@@H]1O | 3.28 ± 0.02 | -0.26 ± 0.02 |

---

CSC(F)(F)Cl.N#CC1N=C1F

| product | barrier (eV) | reaction energy (eV) |
|---|---|---|
| C[S+]([C-](C#N)C(=N)F)C(F)(F)Cl | 2.33 ± 0.04 | -0.92 ± 0.04 |
| CSC(F)(F)Cl.N=C=C1N=C1F | 3.45 ± 0.04 | 1.66 ± 0.04 |

---

N[C@@H]1O[C@@H]1OC(=O)F

| product | barrier (eV) | reaction energy (eV) |
|---|---|---|
| N=CC=O.O=C(O)F | 0.63 ± 0.02 | -0.09 ± 0.02 |
| F.O=C1N[C@@H]2O[C@@H]2O1 | 1.82 ± 0.02 | -0.06 ± 0.02 |
| O[C@@]1(F)N[C@@H]2O[C@@H]2O1 | 2.01 ± 0.03 | 0.20 ± 0.02 |

---

C=C1NS1

| product | barrier (eV) | reaction energy (eV) |
|---|---|---|
| N=C1CS1 | 1.03 ± 0.09 | -0.95 ± 0.01 |
| C=C1N=[SH]1 | 2.21 ± 0.01 | 1.07 ± 0.01 |
| C=C=NS | 2.47 ± 0.09 | -0.31 ± 0.01 |

---

CC1(F)CSCC(=O)O1

| product | barrier (eV) | reaction energy (eV) |
|---|---|---|
| CC(=O)CSCC(=O)F | 2.04 ± 0.03 | 0.20 ± 0.03 |
| C=C(F)CSCC(=O)O | 2.34 ± 0.03 | 0.58 ± 0.03 |
| C=C1CSCC(=O)O1.F | 2.43 ± 0.03 | 0.92 ± 0.03 |
| CC1=CSCC(=O)O1.F | 2.62 ± 0.03 | 0.64 ± 0.03 |
| C/C(F)=C\SCC(=O)O | 2.82 ± 0.03 | 0.53 ± 0.03 |
| C/C(F)=C/SCC(=O)O | 2.92 ± 0.03 | 0.51 ± 0.03 |
| CC1(F)CSC=C(O)O1 | 3.05 ± 0.03 | 0.73 ± 0.03 |